[1,3] hydrogen shift: 6 computed examples (electronic energies, gas phase; closed-shell steps only; machine-learned potential, ±0.6 kcal/mol)

(reaction energy; kcal/mol)
C[C@H]1C[SiH2]C=C=C(O)[C@H]1Cl>>C[C@H]1C[SiH2]C=CC(=O)[C@H]1Cl  -27.2
S=C1COC(=S)SC1>>S=C1OCC(S)=CS1  -0.1
CCCC(N)=S>>CC/C=C(\N)S  16.3
CC(=O)C1NOC(=O)N1>>CC(=O)C1N=C(O)ON1  12.8
C[SiH2][C@]1(Cl)C[C@H]1[C@@H](C)N>>C[SiH2][C@]1(Cl)C[C-]1[C@@H](C)[NH3+]  64.3
CC1=NN(C)C(C)OC1>>C=C1COC(C)N(C)N1  12.7